Calculated reactions (gas phase, electronic energies; closed-shell steps only; machine-learned potential)

CC(CF)[CH2:1][CH2:2][F:3]>>CC(CF)[CH:1]=[CH2:2].[FH:3]
broken C1–H4, C2–F3; formed F3–H4
barrier 63.1 ± 0.5 kcal/mol

C[CH:1](CCF)[CH2:2][F:3]>>C[C:1](CCF)=[CH2:2].[FH:3]
broken C1–H4, C2–F3; formed F3–H4
barrier 64.1 ± 0.5 kcal/mol

C[CH:1]([CH2:2]F)[CH2:3]CF>>C/[CH:1]=[CH:3]\CF.F[CH3:2]
broken C1–C2, C3–H4; formed C2–H4
barrier 95.0 ± 2.1 kcal/mol

CC(C[CH2:3]F)[CH2:1][F:2]>>C[C@H]1C[C@@H:3](F)[CH2:1]1.[FH:2]
broken C1–F2, C3–H4; formed C1–C3, F2–H4
barrier 95.9 ± 0.5 kcal/mol

FCC(C[CH2:2][F:3])[CH3:1]>>FCC1C[CH2:2][CH2:1]1.[FH:3]
broken C1–H4, C2–F3; formed C1–C2, F3–H4
barrier 99.6 ± 0.5 kcal/mol

C[CH2:4][O:3][O:2]C(CN)=[CH2:1]>>C[CH:4]=[O:3].NCC([CH3:1])=[O:2]
broken O2–O3, C4–H5; formed C1–H5
barrier 14.8 ± 0.6 kcal/mol

CC[O:3][O:2]C(CN)=[CH2:1]>>CC[O:3][CH2:1]C(CN)=[O:2]
broken O2–O3; formed C1–O3
barrier 24.3 ± 2.1 kcal/mol

C=[C:1]([CH2:2]N)[O:3][O:4]CC>>C=[C:1]=[O:3].CC[O-:4].[NH2+]=[CH2:2]
broken C1–C2, O3–O4
barrier 45.0 ± 2.1 kcal/mol

C[O:1][C:2](N)(F)C(F)=[C:3]=S>>C[O:1][C:3](=S)/C(F)=[C:2](/N)F
broken O1–C2; formed O1–C3
barrier 27.5 ± 0.6 kcal/mol

CO[C:1](C(F)=C=S)([NH2:2])[F:3]>>CO[C:1](C(F)=C=S)=[NH:2].[FH:3]
broken C1–F3, N2–H4; formed F3–H4
barrier 31.9 ± 0.6 kcal/mol

NC(F)(O[CH3:1])C(F)=[C:2]=S>>NC(F)([O+]=[CH2:1])/C(F)=[CH:2]/[S-]
broken C1–H3; formed C2–H3
barrier 38.8 ± 2.1 kcal/mol

C[O:1][C:2](F)(C(F)=C=S)[NH2:3]>>C[OH:1].FC(=C=S)[C:2](F)=[NH:3]
broken O1–C2, N3–H4; formed O1–H4
barrier 57.0 ± 0.6 kcal/mol

COC(F)([NH2:1])[C:2](F)=[C:3]=S>>CO[C@@]1(F)[NH:1][C:3](=S)[C@H:2]1F
broken N1–H4; formed N1–C3, C2–H4
barrier 69.5 ± 0.6 kcal/mol

C=[C:1]=C1NCCC/C1=C/[OH:2]>>C=[CH:1]C1=C(C=[O:2])CCCN1
broken O2–H3; formed C1–H3
barrier 7.3 ± 0.7 kcal/mol

C(=[C:3]1\CCCNC1=[C:2]=[CH2:1])/[OH:4]>>C([C:3]12CCCNC1=[C:2]2[CH3:1])=[O:4]
broken O4–H5; formed C1–H5, C2–C3
barrier 39.2 ± 0.7 kcal/mol

O[C@H]1CCO[C@@:1]1([OH:2])[F:3]>>OC1CCO[C:1]1=[O:2].[FH:3]
broken C1–F3, O2–H4; formed F3–H4
barrier 26.6 ± 0.6 kcal/mol

O[C@@:2]1([F:3])OCC[C@@H]1[OH:1]>>O[C@@:2]12OCC[C@@H]1[O:1]2.[FH:3]
broken O1–H4, C2–F3; formed O1–C2, F3–H4
barrier 35.9 ± 0.6 kcal/mol

O[C@H]1CC[O:1][C@:2]1(F)[OH:3]>>OC(CC[OH:1])[C:2](F)=[O:3]
broken O1–C2, O3–H4; formed O1–H4
barrier 41.6 ± 0.6 kcal/mol

O[C@@]1(F)OC[CH2:3][C@@H:2]1[OH:1]>>OC1(F)OC[CH:3]=[CH:2]1.[OH2:1]
broken O1–C2, C3–H4; formed O1–H4
barrier 72.6 ± 0.6 kcal/mol

O[C@H:1]1CCO[C@:2]1(F)[OH:3]>>O[CH2:1]CCO[C:2](F)=[O:3]
broken C1–C2, O3–H4; formed C1–H4
barrier 85.5 ± 0.6 kcal/mol

C#CC/C(C(C)=[CH2:2])=[CH:1]/F>>C#CCC1=C(C)[CH2:2][CH:1]1F
formed C1–C2
barrier 50.3 ± 0.6 kcal/mol